Isomers by computed energy, kJ/mol (gas phase, electronic energies; best shapes found; machine-learned potential, ±3 kJ/mol)

FC(F)(F)C1C=CC=CC1  0
FC(F)(F)[C@@H]1C=C[C@H]2C[C@@H]12  48
C=C/C=C\C=C/C(F)(F)F  89
C=C=C/C=C\CC(F)(F)F  133
C/C=C\C=C=CC(F)(F)F  141
C=CC(F)/C=C\C=C(F)F  170

CC(=O)C(C)N  0
C=C(O)C(C)N  38
C[C@@H]1N[C@]1(C)O  83